Calculated reactions, lowest barriers found (gas phase, electronic energies; reactants and products apart; closed-shell steps only; machine-learned potential)

From N=CC(O)CO.S=CC1NS1
- OC[C@H](O)/C=N\SC[C@@H]1NS1: barrier 192 ± 3 kJ/mol, ΔE = -43 ± 3 kJ/mol  (addition)


From CON/C(Cl)=C/Cl
- C=O.N=C(Cl)CCl: barrier 111 ± 2 kJ/mol, ΔE = -133 ± 2 kJ/mol  (loss of formaldehyde)
- CO/N=C(\Cl)CCl: barrier 211 ± 2 kJ/mol, ΔE = -64 ± 2 kJ/mol  ([1,3] hydrogen shift)
- CO/C(=C/Cl)NCl: barrier 311 ± 2 kJ/mol, ΔE = -50 ± 2 kJ/mol


From F[C@]1(Cl)N[C@@H]1P
- N=C(F)C(P)Cl: barrier 187 ± 2 kJ/mol, ΔE = -99 ± 2 kJ/mol
- NC(F)(Cl)C=P: barrier 210 ± 2 kJ/mol, ΔE = -81 ± 2 kJ/mol
- Cl.FC1=NC1P: barrier 227 ± 2 kJ/mol, ΔE = 109 ± 2 kJ/mol  (loss of hydrogen chloride)
- F.PC1N=C1Cl: barrier 251 ± 2 kJ/mol, ΔE = 84 ± 2 kJ/mol  (loss of hydrogen fluoride)
- F/C(Cl)=N/CP: barrier 253 ± 2 kJ/mol, ΔE = -66 ± 2 kJ/mol


From CC1(C=O)CN1.O=N[C@]12C[C@H]1O2
- C[C@@]1(C=O)CN[C@@H]2C[C@@]1(N=O)O2: barrier 233 ± 9 kJ/mol, ΔE = -342 ± 4 kJ/mol


From C=N[C@]1(C)S[C@H](CC)N1C
- CCC1SCN=C(C)N1C: barrier 163 ± 9 kJ/mol, ΔE = -95 ± 3 kJ/mol  ([1,3] shift of a group)
- C=NC(=C)SC(CC)NC: barrier 289 ± 3 kJ/mol, ΔE = 25 ± 3 kJ/mol
- CCC/N=C(/C)N(C)C=S: barrier 321 ± 3 kJ/mol, ΔE = -66 ± 3 kJ/mol


From C=C1C=C(O)OC1C=N
- C#N.Cc1coc(O)c1: barrier 147 ± 3 kJ/mol, ΔE = -1 ± 3 kJ/mol  (loss of hydrogen cyanide)
- N=CC1C/C1=C/C(=O)O: barrier 177 ± 3 kJ/mol, ΔE = 11 ± 3 kJ/mol  ([1,5] shift of a group)
- C=C(C=C=O)C(O)C=N: barrier 218 ± 3 kJ/mol, ΔE = 27 ± 3 kJ/mol
- O[C@]12C=C3C[C@H](N1)[C@@H]3O2: barrier 232 ± 3 kJ/mol, ΔE = 166 ± 3 kJ/mol
- O=C(O)/C=C1\C=CNC1: barrier 255 ± 9 kJ/mol, ΔE = -126 ± 3 kJ/mol  ([3,5] sigmatropic shift)
- C=C1C[C@]2(O)O[C@H]1C2=N: barrier 333 ± 3 kJ/mol, ΔE = 86 ± 3 kJ/mol
- CC1=CC(=O)OC1C=N: barrier 371 ± 3 kJ/mol, ΔE = -105 ± 3 kJ/mol  ([1,5] hydrogen shift)


From CC1=CN=NC1.FC#CSN1NO1
- CC1=C[N-]N(C(F)=C=[S+]N2NO2)C1: barrier 37 ± 4 kJ/mol, ΔE = -89 ± 4 kJ/mol  (addition)
- C[C@]12CN=N[C@H]1[C@@]2(F)[C]SN1NO1: barrier 65 ± 4 kJ/mol, ΔE = -51 ± 4 kJ/mol  ([2+1] cycloaddition)


From CNC(C)OC(C)=C(C)C
- C/C=N/C.CC(=O)C(C)C: barrier 131 ± 3 kJ/mol, ΔE = -3 ± 3 kJ/mol
- C=CNC.CC(=O)C(C)C: barrier 152 ± 3 kJ/mol, ΔE = 16 ± 3 kJ/mol
- C.C/N=C/OC(C)=C(C)C: barrier 368 ± 9 kJ/mol, ΔE = 37 ± 3 kJ/mol  (loss of methane)
- CC(C)[C@]1(C)CN[C@@H](C)O1: barrier 400 ± 3 kJ/mol, ΔE = -85 ± 3 kJ/mol